Isomers, calculated energies in kJ/mol (electronic energies, gas phase; best shapes found; ±3 kJ/mol)

isomer,energy
CC(O)C(=O)N(C)C#N,0
C/N=C(\O)OC(C)C#N,26
C=CC(O)(O)N(C)C#N,80
C[C@H]1O[C@@]1(O)N(C)C#N,126

isomer,energy
NC[C@H]1[C@@H](CS)CO[C@@]1(N)Cl,0
NC[C@]1(Cl)[C@@H](CS)CO[C@H]1N,11
N=COC[C@H](CS)[C@@H](Cl)CN,52
N=C[C@](Cl)(CN)[C@H](CO)CS,78
N[C][C@](Cl)(CN)[C@H](CO)CS,165